Computed reactions and their energies (gas phase, no zero-point energy; reactants and products apart; closed-shell steps only; ±0.6 kcal/mol)

CSN(C)C[CH:3]1C(=[CH2:1])[O:2]1 → CSN(C)C[CH:3]1C(=[O:2])[CH2:1]1 ([1,3] shift of a group): broken O2–C3; formed C1–C3; reaction energy -6.6 kcal/mol

C=C1OC1C[N:1](C)[S:2][CH3:3] → C=C1OC1C[NH:1]C.[S:2]=[CH2:3] (fragmentation): broken N1–S2, C3–H4; formed N1–H4; reaction energy 20.0 kcal/mol

CSN(C)CC1[C:2](=[CH2:1])[O:3]1 → CSN(C)CC([C:2]#[CH:1])[OH:3] (rearrangement): broken C1–H4, C2–O3; formed O3–H4; reaction energy -0.3 kcal/mol

---

CC(=S)[NH:1]O.P[SiH:2]1C[CH2:3]1 → CC(=S)[N:1](O)[SiH:2](P)C[CH3:3] (two become one): broken N1–H4, Si2–C3; formed N1–Si2, H4–C3; reaction energy -55.0 kcal/mol

---

C[C@H]1PC/C(=N/[CH3:1])[C@H:2]1[NH2:3] → CC1PCC(N=[CH2:1])=[CH:2]1.[NH3:3] (loss of ammonia): broken C1–H4, C2–N3; formed N3–H4; reaction energy 12.4 kcal/mol

C[C@H]1P[CH2:2]/C(=[N:1]/C)[C@H]1N → C[C@H]1P[CH:2]=C([NH:1]C)[C@H]1N ([1,3] hydrogen shift): broken C2–H3; formed N1–H3; reaction energy -3.8 kcal/mol

C[C@H:2]1PC/C(=N/[CH3:1])[C@H:3]1N → C[CH2:2]PC/C(N=[CH2:1])=[CH:3]\N (rearrangement): broken C1–H4, C2–C3; formed C2–H4; reaction energy 15.1 kcal/mol

---

C/C(C=[CH2:1])=[CH:2]/Cl.N[SiH2:3]NC=O → C/C(=C/[CH3:1])[C@H:2](Cl)[Si@H:3](N)NC=O (addition): broken Si3–H4; formed C1–H4, C2–Si3; reaction energy -30.3 kcal/mol